Calculated reactions, lowest barriers found (gas phase, electronic energies; reactants and products apart; from a machine-learned potential)

product, reaction energy, barrier (kJ/mol)

# CO[SiH2]Cl.[SiH4]
CO[SiH3].[SiH3]Cl	23 ± 1	115 ± 1
CO[SiH2][SiH3].Cl	118 ± 2	245 ± 2
CO[SiH]([SiH3])Cl.[H][H]	22 ± 2	286 ± 1
C.[SiH3]O[SiH2]Cl	-206 ± 2	286 ± 2

---

# FC(F)(F)O[SiH2]Cl.[SiH4]
FC(F)(F)O[SiH3].[SiH3]Cl	7 ± 2	157 ± 2
Cl.FC(F)(F)O[SiH2][SiH3]	102 ± 2	261 ± 2
FC(F)(F)O[SiH]([SiH3])Cl.[H][H]	16 ± 2	318 ± 2

---

# FC(F)[SiH2]Cl.[SiH4]
FC(F)[SiH3].[SiH3]Cl	3 ± 2	183 ± 2
FC([SiH3])Cl.F[SiH3]	-42 ± 2	192 ± 2
Cl.FC(F)[SiH2][SiH3]	93 ± 2	251 ± 2
FC(F)[SiH]([SiH3])Cl.[H][H]	15 ± 2	264 ± 2
FCF.[SiH3][SiH2]Cl	-33 ± 2	307 ± 2

---

# C=C[SiH2]Cl.[SiH4]
C=C[SiH3].[SiH3]Cl	9 ± 1	186 ± 2
CC([SiH3])[SiH2]Cl	-139 ± 1	201 ± 2  (addition)
[SiH3]CC[SiH2]Cl	-130 ± 1	213 ± 2  (addition)
C=C[SiH2][SiH3].Cl	100 ± 1	240 ± 2

---

# Cl[SiH2]Br.[SiH4]
[SiH3]Br.[SiH3]Cl	5 ± 1	174 ± 1
Cl.[SiH3][SiH2]Br	95 ± 1	262 ± 1
[H][H].[SiH3][SiH](Cl)Br	16 ± 1	280 ± 1

---

# F[SiH2]Cl.[SiH4]
F[SiH3].[SiH3]Cl	15 ± 1	168 ± 1
Cl.F[SiH2][SiH3]	114 ± 1	266 ± 1
F[SiH]([SiH3])Cl.[H][H]	25 ± 1	274 ± 1
F.[SiH3][SiH2]Cl	142 ± 1	304 ± 1